Dissociation: 6 computed examples (gas phase, no zero-point energy; products in contact)

(reaction energy, barrier; eV)
CC(C)(O)C(C)([OH2+])C1CC1>>C[C+](C1CC1)C(C)(C)O.O  0.12 ± 0.02  0.25 ± 0.02
CC(C)(O)C(C)(O)[OH2+]>>CC(=[OH+])C(C)(C)O.O  -0.32 ± 0.01  0.10 ± 0.01
CCC(N)(Br)C(C)=N>>CCC(=[NH2+])C(C)=N.[Br-]  0.44 ± 0.03  0.83 ± 0.03
CC[C@H](C)[C@@H](O)[C@@H](Cl)NC>>CC[C@H](C)[C@@H](O)/C=[NH+]/C.[Cl-]  0.41 ± 0.03  1.10 ± 0.03
CC(=O)OC/N=C(\[O-])F>>C=NC(=O)F.CC(=O)[O-]  0.52 ± 0.03  0.59 ± 0.03
CC(C)(O)C(C)([OH2+])S>>CC(=[SH+])C(C)(C)O.O  -0.18 ± 0.02  0.10 ± 0.02